Calculated reactions (gas phase, electronic energies; relative to separate molecules; closed-shell steps only; machine-learned potential)

# C=c1onc/c1=C/C.O/N=c1\ccnns1

| product | barrier (kJ/mol) | kind |
|---|---|---|
| Cc1oncc1C(C)SC(/C=C\[N+]#N)=N/[O-] | 89 ± 5 |  |

---

# C#CC#CC(=C)Cl

| product | barrier (kJ/mol) | kind |
|---|---|---|
| C#CC(Cl)=C=C=C | 283 ± 2 | [1,3] shift of a group |
| C#CC#CC#C.Cl | 295 ± 2 | loss of hydrogen chloride |
| ClC1=C=C=C=CC1 | 304 ± 2 | ring closure (ring of 6) |
| C=C=C=C=C=CCl | 316 ± 2 | [1,5] shift of a group |
| C=C=C=C1C=C1Cl | 387 ± 2 |  |

---

# C[C@H](C#N)[C@@H](C)C(=N)O

| product | barrier (kJ/mol) | kind |
|---|---|---|
| C[C@H](C#N)[C@@H](C)C(N)=O | 144 ± 3 | [1,3] hydrogen shift |
| C[C@H](C#N)[C@@H](C)C#N.O | 281 ± 3 | loss of water |
| C[C@@H]1C(=N)OC(=N)[C@@H]1C | 284 ± 3 |  |
| C=CC(=N)O.CC=C=N | 285 ± 3 |  |
| C[C@@H]1C(=N)NC(=O)[C@@H]1C | 312 ± 3 |  |
| CC=C=NN/C(O)=C\C | 326 ± 3 | [3,3] sigmatropic shift |
| CCC(C)C#N.N=C=O | 372 ± 3 | loss of isocyanic acid |